Isomers by computed energy, eV (gas phase, no zero-point energy; best shapes found; machine-learned potential)

| isomer | energy |
|---|---|
| CC(COC=O)Cc1ccc(F)cc1 | 0.00 |
| O=CCC(CO)Cc1ccc(F)cc1 | 0.57 ± 0.04 |
| O/C=C/C(CO)Cc1ccc(F)cc1 | 0.92 ± 0.04 |
| O=C[C@H]1[C@@H](CO)CC2=CCC(F)=C[C@@H]21 | 1.32 ± 0.04 |
| O=CC[C@H]1CO[C@@]2(C=CC(F)=CC2)C1 | 1.63 ± 0.04 |

| isomer | energy |
|---|---|
| O=C(Br)/C=C/CO | 0.00 |
| C=C/C(O)=C(/O)Br | 0.59 ± 0.02 |
| OCC=C=C(O)Br | 1.59 ± 0.02 |
| OCC(O)C#CBr | 1.77 ± 0.02 |

| isomer | energy |
|---|---|
| N=CC1=CCCOB1F | 0.00 |
| C=C/C=C1\B(O)NC1F | 1.45 ± 0.03 |
| FC1NB2OCCC=C21 | 1.88 ± 0.03 |
| FC1C#CCCOBN1 | 2.83 ± 0.03 |
| FC1/C=C/CCO/B=N/1 | 2.90 ± 0.03 |
| N=BOCCC=C=CF | 3.44 ± 0.03 |
| FC1[NH2+][B-]2=C1C=CCO2 | 3.45 ± 0.03 |

| isomer | energy |
|---|---|
| CP(C)CCCC=O | 0.00 |
| CCCP(C)CC=O | 0.02 ± 0.02 |
| CP(C)CC/C=C/O | 0.38 ± 0.02 |

| isomer | energy |
|---|---|
| C=C(C)OC(=C=NC)CCS | 0.00 |
| C=C(C)OC1(CCS)CC1=N | 0.17 ± 0.03 |
| C=C(C)O/C(CCS)=C1\CN1 | 0.41 ± 0.03 |
| C=C(C)O[C@]1(CCS)[C@@H]2CN21 | 0.51 ± 0.03 |
| [CH]N/C=C(\CCS)OC(=C)C | 1.23 ± 0.03 |

| isomer | energy |
|---|---|
| COC(=O)C#COCBr | 0.00 |
| O=C(C#COCBr)CO | 0.28 ± 0.03 |
| OC1=C=C(OCBr)OC1 | 0.36 ± 0.03 |
| O=CC(O)C#COCBr | 0.54 ± 0.03 |
| OC1(C#COCBr)CO1 | 1.29 ± 0.03 |